Computed reactions, easiest found (gas phase, no zero-point energy; reactants and products apart; closed-shell steps only)

**C/C(S)=C(\C#N)OC(N)N**
→ C/C(S)=C(/O)C#N.N=CN: barrier 19.6 ± 0.7 kcal/mol, ΔE = 9.9 ± 0.7 kcal/mol
→ CC(S)C(=O)C#N.N=CN: barrier 27.1 ± 0.7 kcal/mol, ΔE = 8.9 ± 0.7 kcal/mol
→ C/C(S)=C1/OC(N)NC1=N: barrier 68.2 ± 0.7 kcal/mol, ΔE = -7.3 ± 0.7 kcal/mol
→ C=C(S)C(=C=N)OC(N)N: barrier 69.7 ± 0.7 kcal/mol, ΔE = 33.9 ± 0.7 kcal/mol

* * *

**CC(=O)/C(=C\F)N(C)C**
→ C=[N+](C)/C(CF)=C(/C)[O-]: barrier 42.2 ± 0.6 kcal/mol, ΔE = 7.2 ± 0.6 kcal/mol
→ CC1=C(N(C)C)C(F)O1: barrier 52.3 ± 0.6 kcal/mol, ΔE = 15.0 ± 0.6 kcal/mol
→ C=C([O-])C(CF)=[N+](C)C: barrier 59.0 ± 0.6 kcal/mol, ΔE = 24.5 ± 0.7 kcal/mol
→ C=C(O)/C(=C\F)N(C)C: barrier 66.2 ± 0.7 kcal/mol, ΔE = 6.4 ± 0.6 kcal/mol
→ C=C=O.CN(C)/C=C/F: barrier 84.0 ± 0.6 kcal/mol, ΔE = 24.9 ± 0.6 kcal/mol

* * *

**CCOC(C)(N)C(=S)CBr**
→ C/C(N)=C(/S)CBr.CC=O: barrier 33.6 ± 0.7 kcal/mol, ΔE = 1.6 ± 0.7 kcal/mol
→ CC=O.C[C@@]1(N)S[C@@H]1CBr: barrier 51.6 ± 0.7 kcal/mol, ΔE = 3.8 ± 0.7 kcal/mol
→ CCOC(C)(N)/C(S)=C\Br: barrier 64.5 ± 0.7 kcal/mol, ΔE = 5.4 ± 0.7 kcal/mol

* * *

**O=C1C=CCC(Br)C1=O**
→ Br.O=C1C=CC=CC1=O: barrier 55.7 ± 0.6 kcal/mol, ΔE = 13.9 ± 0.7 kcal/mol
→ O=C1C=CCC1Br.[C-]#[O+]: barrier 59.8 ± 0.6 kcal/mol, ΔE = -0.4 ± 0.6 kcal/mol
→ O=CC1(Br)CC=CC1=O: barrier 70.1 ± 0.6 kcal/mol, ΔE = -1.0 ± 0.6 kcal/mol
→ O=CC(=O)/C=C\C=C\Br: barrier 78.5 ± 0.7 kcal/mol, ΔE = 20.6 ± 0.6 kcal/mol
→ O=C1C=CCC(Br)=C1O: barrier 85.0 ± 2.1 kcal/mol, ΔE = -8.7 ± 0.6 kcal/mol
→ O=C1C(O)=CC=CC1Br: barrier 85.7 ± 0.6 kcal/mol, ΔE = -3.9 ± 0.6 kcal/mol

* * *

**C=C[SiH2]N.CN[SiH2]C#N**
→ CN[Si@@H](C#N)[C@H](C)[SiH2]N: barrier 38.4 ± 0.6 kcal/mol, ΔE = -36.9 ± 0.6 kcal/mol
→ C=C[SiH](N)/N=C/[SiH2]NC: barrier 45.6 ± 0.7 kcal/mol, ΔE = -11.7 ± 0.6 kcal/mol
→ CN(CC[SiH2]N)[SiH2]C#N: barrier 48.2 ± 0.6 kcal/mol, ΔE = -18.9 ± 0.6 kcal/mol
→ CN[SiH2]/C=N/C/C=[SiH]/N: barrier 48.6 ± 0.7 kcal/mol, ΔE = 30.4 ± 0.6 kcal/mol
→ CN[SiH2]C1=N[SiH](N)CC1: barrier 58.6 ± 0.6 kcal/mol, ΔE = -34.7 ± 0.6 kcal/mol
→ C=C[SiH](N)C(=N)[SiH2]NC: barrier 64.4 ± 0.7 kcal/mol, ΔE = -0.3 ± 0.6 kcal/mol
→ C=C([SiH2]N)C(=N)[SiH2]NC: barrier 67.6 ± 0.7 kcal/mol, ΔE = 2.1 ± 0.6 kcal/mol
→ N#C[SiH2]NCCC[SiH2]N: barrier 79.8 ± 0.6 kcal/mol, ΔE = -25.1 ± 0.6 kcal/mol

* * *

**CC1SC1=C=C(N)O**
→ CC(S)C#CC(N)=O: barrier 7.5 ± 0.6 kcal/mol, ΔE = -23.9 ± 0.6 kcal/mol
→ CCSC#CC(N)=O: barrier 39.3 ± 0.6 kcal/mol, ΔE = -24.9 ± 0.6 kcal/mol
→ CC1SC1=C=C=O.N: barrier 40.4 ± 0.6 kcal/mol, ΔE = 8.6 ± 0.6 kcal/mol
→ CCSC#CC(=N)O: barrier 47.9 ± 0.6 kcal/mol, ΔE = -13.7 ± 0.6 kcal/mol

* * *

**CCC=C(F)F.NOC1NC1=O**
→ CC[C@@H]1[C@@H](ON)C(=N)OC1(F)F: barrier 20.3 ± 0.9 kcal/mol, ΔE = -67.2 ± 0.8 kcal/mol
→ CC[C@@H]1C(=O)[C@@H](ON)NC1(F)F: barrier 38.7 ± 0.9 kcal/mol, ΔE = -68.4 ± 0.8 kcal/mol
→ CC[C@@H](OC1=N[C@H]1ON)C(F)F: barrier 48.4 ± 0.8 kcal/mol, ΔE = -15.5 ± 0.8 kcal/mol

* * *

**C=C1C(C)N1N.NC(=C=O)CO**
→ C[C@@H]1N(N)[C@]12CC(=O)[C@@]2(N)CO: barrier 12.3 ± 0.8 kcal/mol, ΔE = -43.1 ± 0.8 kcal/mol